Computed reactions and their energies (gas phase, electronic energies; products apart; ±0.8 kcal/mol)

reaction, reaction energy (kcal/mol)
BrC(Br)/N=C1\CC=CCON1 >> Br.Br/C=N\C1=CC=CCON1  18
BrC(Br)/N=C1\CC=CCON1 >> BrC(Br)NC1=NOCC=CC1  -2
BrC(Br)/N=C1\CC=CCON1 >> N=C(C/C=C\C=O)NC(Br)Br  -37
BrC(Br)/N=C1\CC=CCON1 >> BrC(Br)=N[C@]12CC[C@H]1CON2  8
C=C=C(CC)C1(F)NOCO1 >> C=C=C(CC)/C(F)=[NH+]/[O-].C=O  35
C=C=C(CC)C1(F)NOCO1 >> C=C=C(CC)C(N)(F)OC=O  -50